Calculated reactions, lowest barriers found (gas phase, no zero-point energy; products apart; closed-shell steps only; from a machine-learned potential, ±0.8 kcal/mol)

# CS(=O)CC(=O)O/N=C/C1CC1

| product | barrier (kcal/mol) | reaction energy (kcal/mol) |
|---|---|---|
| CS(=O)CC(=O)O.N#CC1CC1 | 36 | -36 |
| C[S+](O)/C=C(\[O-])O/N=C/C1CC1 | 44 | +15 |
| [CH2-][S+](O)CC(=O)O/N=C/C1CC1 | 52 | +30 |
| CCC=C=NOC(=O)CS(C)=O | 66 | +9 |

# C=NOC(=O)CC#N

| product | barrier (kcal/mol) | reaction energy (kcal/mol) |
|---|---|---|
| C#N.N#CCC(=O)O | 34 | -32 |
| C=[NH+][O-].N#CC=C=O | 45 | +42 |
| C=NO/C(O)=C\C#N | 64 | +13 |
| N#CCC(=O)OC=N | 66 | -35 |
| N#CCC(=O)CN=O | 70 | +20 |
| C=NOC(=O)C=C=N | 84 | +20 |

# CO/C=N/OC(=O)Cc1ccco1

| product | barrier (kcal/mol) | reaction energy (kcal/mol) |
|---|---|---|
| CO/C=N/O.O=C=Cc1ccco1 | 72 | +33 |
| CO/C=N/OC(=O)CC#CCC=O | 99 | +33 |
| CO/C=N/OC(=O)C=C=CCC=O | 110 | +32 |